Easiest reactions found, calculated (gas phase, no zero-point energy; reactants and products apart; closed-shell steps only)

Reactant: COC1([SiH3])NC=CCN1
Product: C=CC=N.COC(=N)[SiH3]
Reaction energy: +15 ± 1 kcal/mol
Barrier: 36 ± 1 kcal/mol

Reactant: COC1([SiH3])NC=CCN1
Product: CO[C@]12NCC[C@H](N1)[SiH2]2
Reaction energy: +3 ± 1 kcal/mol
Barrier: 54 ± 1 kcal/mol

Reactant: COC1([SiH3])NC=CCN1
Product: COC1([SiH3])[N-]C=CC[NH2+]1
Reaction energy: +31 ± 1 kcal/mol
Barrier: 56 ± 1 kcal/mol

Reactant: COC1([SiH3])NC=CCN1
Product: CO/C([SiH3])=N\CCC=N
Reaction energy: +5 ± 1 kcal/mol
Barrier: 60 ± 1 kcal/mol

Reactant: O=C=CCCC(=O)O.O=[O+][O-]
Product: O=C(O)CCC1OOOC1=O
Reaction energy: -72 ± 1 kcal/mol
Barrier: 8 ± 1 kcal/mol

Reactant: O=C=CCCC(=O)O.O=[O+][O-]
Product: O=C=CCC(OOO)C(=O)O
Reaction energy: -42 ± 1 kcal/mol
Barrier: 26 ± 2 kcal/mol

Reactant: CC1=CC(=N)C(F)O1
Product: CC(=O)/C=C1/NC1F
Reaction energy: +32 ± 1 kcal/mol
Barrier: 58 ± 1 kcal/mol

Reactant: CC1=CC(=N)C(F)O1
Product: Cc1cc(N)c(F)o1
Reaction energy: +3 ± 1 kcal/mol
Barrier: 75 ± 1 kcal/mol

Reactant: CC1=CC(=N)C(F)O1
Product: C=C=CC(=N)C(O)F
Reaction energy: +26 ± 1 kcal/mol
Barrier: 86 ± 1 kcal/mol

Reactant: CC1=CC(=N)C(F)O1
Product: C/C(=C/C#N)OCF
Reaction energy: +6 ± 1 kcal/mol
Barrier: 97 ± 1 kcal/mol

Reactant: CC1=CC(=N)C(F)O1
Product: C=C1C=C(N)C(F)O1
Reaction energy: +1 ± 1 kcal/mol
Barrier: 99 ± 1 kcal/mol

Reactant: CC1=CC(=N)C(F)O1
Product: C=C(C)OC(F)C#N
Reaction energy: +16 ± 1 kcal/mol
Barrier: 104 ± 1 kcal/mol

Reactant: CC1=CC(=N)C(F)O1
Product: CC#CC(=N)C(O)F
Reaction energy: +25 ± 1 kcal/mol
Barrier: 105 ± 1 kcal/mol

Reactant: O/C=C\C#CCP
Product: O=CC=C=CCP
Reaction energy: -4 ± 1 kcal/mol
Barrier: 40 ± 1 kcal/mol

Reactant: O/C=C\C#CCP
Product: C=C=C(P)/C=C\O
Reaction energy: +2 ± 1 kcal/mol
Barrier: 55 ± 1 kcal/mol